Computed reactant, transition state and product (gas phase, electronic energies; from a machine-learned potential, ±0.6 kcal/mol)

CC1CC/C(=N/S)C1=O → CC1CCC(N=S)=C1O ([1,5] hydrogen shift)

Reactant (Å):
C 0.8 2.0 -0.7
C -0.1 0.9 -0.5
C -0.9 0.8 0.8
C -1.4 -0.6 0.9
C -0.2 -1.4 0.3
N -0.0 -2.6 0.6
S 1.2 -3.6 0.1
C 0.5 -0.5 -0.6
O 1.5 -0.8 -1.2
H 1.4 1.9 -1.6
H 1.5 2.1 0.1
H 0.3 3.0 -0.8
H -0.8 0.8 -1.4
H -1.7 1.6 0.8
H -0.3 1.1 1.6
H -2.3 -0.8 0.3
H -1.6 -0.9 1.9
H 1.9 -2.7 -0.8

Transition state (Å), 12.7 kcal/mol above it:
C 1.0 1.9 -0.7
C -0.1 0.8 -0.6
C -1.0 0.9 0.7
C -1.4 -0.6 1.0
C -0.3 -1.4 0.4
N -0.1 -2.7 0.6
S 1.2 -3.5 -0.1
C 0.5 -0.6 -0.5
O 1.5 -1.0 -1.1
H 1.6 1.8 -1.6
H 1.6 1.9 0.2
H 0.5 2.9 -0.7
H -0.7 0.8 -1.4
H -1.8 1.6 0.6
H -0.3 1.2 1.5
H -2.3 -0.8 0.4
H -1.6 -0.8 2.0
H 1.6 -2.1 -0.9

Product (Å), at 11.7 kcal/mol:
C 1.0 1.9 -0.7
C -0.1 0.8 -0.6
C -1.0 0.8 0.7
C -1.4 -0.6 1.0
C -0.3 -1.4 0.4
N -0.1 -2.7 0.6
S 1.1 -3.5 -0.0
C 0.5 -0.6 -0.5
O 1.5 -1.0 -1.2
H 1.6 1.8 -1.6
H 1.6 1.9 0.2
H 0.5 2.9 -0.7
H -0.7 0.8 -1.4
H -1.8 1.5 0.6
H -0.3 1.2 1.5
H -2.3 -0.8 0.4
H -1.6 -0.8 2.0
H 1.7 -1.9 -1.0

Bond lengths, start to saddle to product (Å; atoms in order): S7–H18 1.35, 1.67, 1.95; O9–H18 2.03, 1.16, 1.02


CC(C)=C(C)CCN → C=C(C)C(C)C.C=N

Reactant (Å):
C 0.5 -0.1 2.1
C 0.5 -0.8 0.8
C 1.5 -1.9 0.6
C -0.4 -0.5 -0.2
C -0.4 -1.2 -1.5
C -1.4 0.6 -0.1
C -1.0 1.8 -1.0
N 0.2 2.5 -0.7
H 0.5 -0.9 2.9
H 1.4 0.4 2.3
H -0.3 0.5 2.3
H 1.7 -2.2 -0.4
H 1.2 -2.7 1.2
H 2.5 -1.5 1.0
H -1.4 -1.2 -2.0
H -0.1 -2.2 -1.5
H 0.3 -0.7 -2.3
H -2.4 0.3 -0.4
H -1.5 1.0 0.9
H -1.8 2.6 -1.0
H -1.0 1.5 -2.1
H 0.1 2.9 0.2
H 1.0 1.8 -0.6

Transition state (Å), 50.9 kcal/mol above it:
C 0.5 0.1 2.0
C 0.5 -0.4 0.6
C 1.7 -1.3 0.4
C -0.6 -0.6 -0.2
C -0.6 -1.4 -1.4
C -1.7 0.3 -0.0
C -0.8 1.9 -1.0
N 0.5 2.0 -0.6
H 0.3 -0.7 2.7
H 1.4 0.6 2.3
H -0.3 0.8 2.2
H 1.9 -1.5 -0.7
H 1.6 -2.2 0.8
H 2.6 -0.8 0.8
H -1.5 -1.5 -1.9
H -0.2 -2.5 -1.2
H 0.1 -1.0 -2.1
H -2.6 0.1 -0.7
H -1.9 0.8 0.9
H -1.6 2.6 -0.6
H -1.0 1.5 -2.0
H 0.5 2.6 0.3
H 0.8 0.8 -0.1

Product (Å), at 19.2 kcal/mol:
C 0.5 0.3 1.9
C 0.7 -0.4 0.5
C 1.5 -1.7 0.7
C -0.6 -0.7 -0.2
C -0.4 -1.1 -1.6
C -1.8 -0.5 0.4
C -0.8 2.5 -1.2
N 0.4 2.8 -1.0
H 0.0 -0.4 2.6
H 1.5 0.5 2.3
H -0.1 1.2 1.8
H 1.8 -2.1 -0.3
H 1.0 -2.4 1.3
H 2.5 -1.4 1.2
H -1.4 -1.2 -2.1
H 0.0 -2.1 -1.7
H 0.2 -0.5 -2.2
H -2.7 -0.8 -0.2
H -1.9 -0.2 1.4
H -1.7 2.8 -0.6
H -1.0 1.8 -2.1
H 0.5 3.4 -0.2
H 1.3 0.3 -0.1

Changing bonds at start, saddle and product (Å; atoms numbered as listed): C6–C7 1.53, 2.07, 3.53; N8–H23 1.01, 1.38, 2.76; C2–H23 2.99, 1.31, 1.10